Easiest reactions found, calculated (gas phase, electronic energies; reactants and products apart; closed-shell steps only; from a machine-learned potential)

reaction, reaction energy, barrier (kcal/mol)
COCC1=NCSCC1 >> C=NC(=C)COC.C=S  +49.8 ± 0.6  54.6 ± 0.7
COCC1=NCSCC1 >> C=C1CCSCN1.C=O  +14.5 ± 0.6  54.7 ± 0.6
COCC1=NCSCC1 >> C=N/C(=C\CS)COC  +20.6 ± 0.7  66.8 ± 0.6
COCC1=NCSCC1 >> C=NC(CC=S)COC  +22.5 ± 0.6  69.8 ± 0.6
COCC1=NCSCC1 >> C=N/C(=C\OC)CCS  +20.7 ± 0.7  71.5 ± 2.2
COCC1=NCSCC1 >> CC/C(COC)=N\C=S  +10.8 ± 0.6  78.4 ± 2.1
CC[C@](C)(O)[C@@H](S)CO >> CCC(C)O.OCC=S  +24.0 ± 0.6  72.2 ± 0.7
CC[C@](C)(O)[C@@H](S)CO >> C=O.CCC(C)(O)CS  +18.4 ± 0.6  92.3 ± 0.6
C=C(BO)C(CS)C(=O)F >> C/C(BO)=C\C(=O)F.C=S  +24.5 ± 0.7  41.8 ± 0.7
C=C(BO)C(CS)C(=O)F >> C=C1B(O)O[C@H](F)[C@H]1CS  -32.5 ± 0.7  44.8 ± 0.7
C=C(BO)C(CS)C(=O)F >> C=C1BOC(=O)C1CS.F  +6.8 ± 0.7  45.8 ± 0.7
C=C(BO)C(CS)C(=O)F >> O=C(F)[C@H]1CSC[C@@H]1BO  -16.2 ± 0.7  48.0 ± 0.7
C=C(BO)C(CS)C(=O)F >> C=C(BO)/C=C(\O)F.C=S  +48.3 ± 0.7  52.0 ± 0.7
C=C(BO)C(CS)C(=O)F >> C=C1BO[C@](O)(F)[C@H]1CS  +3.3 ± 0.7  53.9 ± 0.7
C=C(BO)C(CS)C(=O)F >> C=C1BO[C@](O)(F)[C@@H]1CS  +2.6 ± 0.7  54.1 ± 0.7
C=C(BO)C(CS)C(=O)F >> C=C(BO)C(=C=O)CS.F  +27.0 ± 0.7  62.0 ± 0.7
C=C(BO)C(CS)C(=O)F >> OBC1=C(CS)C(F)OC1  +6.5 ± 0.7  75.1 ± 0.7
C=C(BO)C(CS)C(=O)F >> C=C(BO)CC(=O)F.C=S  +25.8 ± 0.7  85.0 ± 0.7
C=NC1SC1=O.CC(=O)SS >> C=C(OCNC1SC1=O)SS  +2.5 ± 0.8  37.5 ± 0.8
C=NC1SC1=O.CC(=O)SS >> C=N[C@H]1S[C@@]1(O)OC(=C)SS  +12.6 ± 0.8  44.2 ± 0.8
C=NC(=O)C1(O)OCCN1C >> C=NC(=O)C(=O)OCCNC  +0.6 ± 0.8  35.9 ± 0.8
C=NC(=O)C1(O)OCCN1C >> C=N[C@]1(O)O[C@@]12OCCN2C  +21.7 ± 0.8  40.1 ± 0.8
C=NC(=O)C1(O)OCCN1C >> CN1CCOC1=O.CN=C=O  -24.8 ± 0.8  40.5 ± 0.8
C=NC(=O)C1(O)OCCN1C >> C=NC(=O)C(=O)N(C)CCO  -8.1 ± 0.8  45.4 ± 0.8
C=C/C(Cl)=N/C(=C)C >> C=C(C)N1CC=C1Cl  +22.5 ± 0.6  50.3 ± 0.6
C=C/C(Cl)=N/C(=C)C >> CC1=NC(Cl)=CCC1  -17.3 ± 0.6  52.1 ± 2.2
C=C/C(Cl)=N/C(=C)C >> C=C=C(Cl)NC(=C)C  +25.1 ± 0.6  72.3 ± 0.6
C=C/C(Cl)=N/C(=C)C >> C=C=C(Cl)N=C(C)C  +20.0 ± 0.6  74.1 ± 0.6
C=C/C(Cl)=N/C(=C)C >> C=C1CN1/C(Cl)=C\C  +33.0 ± 0.6  82.1 ± 0.6
C/C=C1/CC[C@](C)(N)C[C@@H]1F >> C=CC1=CCC(C)(N)CC1.F  +10.0 ± 0.8  57.5 ± 0.9
C/C=C1/CC[C@](C)(N)C[C@@H]1F >> C/C=C1/CCC(C)=CC1F.N  +15.3 ± 0.8  66.9 ± 0.8
C/C=C1/CC[C@](C)(N)C[C@@H]1F >> C/C=C1/CC=C(C)CC1F.N  +15.1 ± 0.8  73.6 ± 0.8
C/C=C1/CC[C@](C)(N)C[C@@H]1F >> C/C=C(/CC)C(F)CC(C)=N  +15.7 ± 0.8  104.2 ± 0.8
C/C=C1/[C@H](F)C[C@@H](Br)N1C >> Br.C/C=C1/C(F)C=CN1C  +24.0 ± 0.7  24.8 ± 0.7
C/C=C1/[C@H](F)C[C@@H](Br)N1C >> C/C=C1/C=CC(Br)N1C.F  +8.3 ± 0.7  55.6 ± 0.7
C/C=C1/[C@H](F)C[C@@H](Br)N1C >> C[C@H]1[C@H]2C[C@@H](Br)N(C)[C@@]12F  +16.9 ± 0.7  67.2 ± 2.1